Easiest reactions found, calculated (gas phase, electronic energies; reactants and products apart)

Start: C=C=C=C(OC)C(C)N
→ C=CC#CC(C)N.C=O: activation energy 210 ± 3 kJ/mol   energy change +33 ± 3 kJ/mol  (loss of formaldehyde)
→ C=CC#COC.CC=N: activation energy 233 ± 3 kJ/mol   energy change +104 ± 3 kJ/mol
→ C=CC#COC.C=CN: activation energy 248 ± 3 kJ/mol   energy change +116 ± 3 kJ/mol
→ C=C=C(C)C(=O)C(C)N: activation energy 271 ± 3 kJ/mol   energy change -134 ± 3 kJ/mol  ([1,3] shift of a group)
→ CC#C[C@]1(OC)C[C@H]1N: activation energy 302 ± 3 kJ/mol   energy change +20 ± 3 kJ/mol
→ C=C=C=C(C=C)OC.N: activation energy 304 ± 3 kJ/mol   energy change +60 ± 3 kJ/mol  (loss of ammonia)
→ C=C=C=COC.CC=N: activation energy 343 ± 3 kJ/mol   energy change +96 ± 3 kJ/mol

* * *

Start: CCB1C=NCOC1C
→ CC[BH-]1C=NC[O+]=C1C: activation energy 61 ± 3 kJ/mol   energy change +45 ± 3 kJ/mol  ([1,2] hydrogen shift)
→ C=C[B-]1(CC)C=NC[OH+]1: activation energy 275 ± 3 kJ/mol   energy change -9 ± 3 kJ/mol

* * *

Start: C=CS[C@](N)(CF)[C@H]1CO1
→ CC=S.N=C(CF)C1CO1: activation energy 168 ± 3 kJ/mol   energy change +63 ± 3 kJ/mol
→ C=CS.N=C(CF)C1CO1: activation energy 174 ± 3 kJ/mol   energy change +75 ± 3 kJ/mol
→ CC=S.N/C(=C\F)C1CO1: activation energy 193 ± 3 kJ/mol   energy change +76 ± 3 kJ/mol
→ C=CSC(N)(CF)CC=O: activation energy 281 ± 9 kJ/mol   energy change -90 ± 3 kJ/mol
→ C[C@H]1N[C@@](CF)([C@H]2CO2)S1: activation energy 303 ± 3 kJ/mol   energy change -4 ± 3 kJ/mol

* * *

Start: C#CC(S)NC.O=C(S)CCS
→ CNC(S)/C=C/OC(=S)CCS: activation energy 138 ± 4 kJ/mol   energy change -104 ± 4 kJ/mol  (addition)
→ C#CC(NC)SC(=O)S.CCS: activation energy 334 ± 4 kJ/mol   energy change -5 ± 4 kJ/mol